Partners for C[Si](C)(Cl)CC#N: lowest computed barriers found (electronic energies, gas phase; relative to separate molecules; machine-learned potential, ±0.8 kcal/mol)

nitrone: CN1CN=C(C[Si](C)(C)Cl)O1, barrier 14.5 kcal/mol, ΔE -23.0 kcal/mol
vinyl alcohol: C[Si](C)(Cl)CC(=N)CC=O, barrier 24.4 kcal/mol, ΔE -12.9 kcal/mol
cyclopentadiene: C[Si](C)(Cl)CC1=N[C@@H]2C=C[C@H]1C2, barrier 30.7 kcal/mol, ΔE -3.0 kcal/mol
hydrogen chloride: C[Si](C)(Cl)CC(=N)Cl, barrier 34.8 kcal/mol, ΔE -3.1 kcal/mol
furan: C[Si](C)(Cl)CC1=N[C@@H]2C=C[C@H]1O2, barrier 35.4 kcal/mol, ΔE 14.8 kcal/mol
imidazole: C[Si](C)(Cl)CC1=N[C@@H]2C=N[C@H]1N2, barrier 39.7 kcal/mol, ΔE 22.8 kcal/mol